[R]c1ccc[nH]1 ([1,5] hydrogen shift): computed barriers for 43 substituents R (gas phase, electronic energies; closed-shell steps only; lowest routes found)

R = carbamoyl: NC(=O)c1ccc[nH]1 → NC(=O)C1C=CC=N1

| R | barrier (kJ/mol) | reaction energy (kJ/mol) |
|---|---|---|
| cyclobutyl | 203 ± 3 | +66 ± 3 |
| carbamoyl | 217 ± 2 | +80 ± 2 |
| isopropenyl | 212 ± 2 | +84 ± 2 |
| methyl | 204 ± 2 | +65 ± 2 |
| bromo | 215 ± 2 | +60 ± 2 |
| tert-butyl | 201 ± 3 | +63 ± 3 |
| dimethylamino | 209 ± 2 | +67 ± 2 |
| propargyl | 211 ± 2 | +62 ± 2 |
| acetoxy | 220 ± 3 | +64 ± 3 |
| dimethylphosphino | 204 ± 2 | +62 ± 2 |
| acetyl | 228 ± 2 | +98 ± 2 |
| dihydroxyboryl | 232 ± 2 | +76 ± 2 |
| hydroxymethyl | 207 ± 2 | +60 ± 2 |
| chloro | 217 ± 2 | +67 ± 2 |
| 2-oxopropyl | 207 ± 3 | +67 ± 3 |
| mercapto | 215 ± 2 | +73 ± 2 |
| formyl | 241 ± 2 | +103 ± 2 |
| trimethylsilyl | 200 ± 3 | +55 ± 3 |
| difluoromethyl | 218 ± 2 | +66 ± 2 |
| trifluoromethyl | 214 ± 3 | +64 ± 3 |
| fluoro | 214 ± 2 | +61 ± 2 |
| silyl | 203 ± 2 | +59 ± 2 |
| amino | 214 ± 2 | +68 ± 2 |
| cyclopropyl | 202 ± 2 | +68 ± 2 |
| vinyl | 213 ± 2 | +86 ± 2 |
| ethynyl | 221 ± 2 | +93 ± 2 |
| methoxymethyl | 209 ± 2 | +67 ± 2 |
| H | 204 ± 2 | +62 ± 1 |
| chloromethyl | 214 ± 2 | +65 ± 2 |
| methylsulfonyl | 218 ± 3 | +66 ± 3 |
| 4-chlorophenyl | 211 ± 4 | +83 ± 4 |
| methylthio | 220 ± 2 | +70 ± 2 |
| cyanomethyl | 213 ± 2 | +61 ± 2 |
| cyano | 225 ± 2 | +91 ± 2 |
| fluoromethyl | 212 ± 2 | +64 ± 2 |
| propynyl | 220 ± 2 | +92 ± 2 |
| methoxy | 221 ± 2 | +72 ± 2 |
| 2-hydroxyethyl | 203 ± 2 | +58 ± 2 |
| hydroxy | 210 ± 2 | +69 ± 2 |
| isopropyl | 206 ± 2 | +64 ± 2 |
| allyl | 211 ± 2 | +67 ± 2 |
| ethyl | 202 ± 2 | +64 ± 2 |
| oxiranyl | 212 ± 2 | +72 ± 2 |